Isomers, calculated energies in kcal/mol (electronic energies, gas phase; best shapes found; ±0.6 kcal/mol)

| isomer | energy |
|---|---|
| CNP1OCSC1C | 0.0 |
| CNP1CCSCO1 | 4.2 |
| CCSCO/P=N\C | 18.3 |
| C=CP(NC)OCS | 22.8 |
| CNP(/C=C\S)OC | 23.3 |
| CNPCCSC=O | 23.8 |
| CN/P=C/CSCO | 33.8 |
| C/N=P/CCSCO | 36.8 |

| isomer | energy |
|---|---|
| CC(=S)C(C)(N)C(=O)S | 0.0 |
| CC(=S)C(C)(N)C(O)=S | 2.5 |
| C=C(S)C(C)(N)C(O)=S | 7.6 |
| C[C@]1(C(O)=S)N[C@]1(C)S | 16.1 |

| isomer | energy |
|---|---|
| C=CC(N)(N)C(C)(O)C=O | 0.0 |
| C=CC(C)(O)C(N)(N)C=O | 2.1 |
| C[C@@H]1C[C@H]2O[C@]1(O)C2(N)N | 3.5 |
| C[C@]1(O)[C@@H]2C[C@@H](O2)C1(N)N | 10.7 |

| isomer | energy |
|---|---|
| OB1CN=CO1 | 0.0 |
| O=C1NCBO1 | 18.9 |
| O=C=NCBO | 29.2 |
| OC1=NCBO1 | 36.3 |
| O=CN1CB1O | 40.4 |
| OBOC1=NC1 | 45.5 |

| isomer | energy |
|---|---|
| C/C=C(/C)C(C)N | 0.0 |
| C=C[C@H](C)[C@H](C)N | 1.7 |
| C[C@H]1[C@@H](C)C[C@@H]1N | 3.3 |

| isomer | energy |
|---|---|
| CB1NCC1(Cl)Cl | 0.0 |
| CB=NCC(Cl)Cl | 1.6 |
| CB1NC1(Cl)CCl | 14.4 |
| C[BH-]1[NH+]=CC1(Cl)Cl | 28.6 |